Computed reactions and barriers (gas phase, no zero-point energy; relative to separate molecules; from a machine-learned potential, ±4 kJ/mol)

reactant: BrC[C:3]#C[CH2:4]Br.O=C1SC1[CH:2]=[O:1]
product: O=C1S[C@H]1[C@H:2]([OH:1])[C:3](=C=[CH:4]Br)CBr
bonds: broken C4–H5; formed O1–H5, C2–C3
barrier: 107 kJ/mol
reaction energy: -75 kJ/mol

reactant: BrC[C:4]#C[CH2:3]Br.O=CC1S[C:1]1=[O:2]
product: O=C[C@H]1S[C@:1]1([OH:2])[C:4](=C=[CH:3]Br)CBr
bonds: broken C3–H5; formed C1–C4, O2–H5
barrier: 128 kJ/mol
reaction energy: -91 kJ/mol

reactant: BrC[C:3]#C[CH2:4][Br:5].O=C1SC1[CH:2]=[O:1]
product: O=C1S[C@@H]1[C@H:2]([O:1][C:3](=C=[CH2:4])CBr)[Br:5]
bonds: broken C4–Br5; formed O1–C3, C2–Br5
barrier: 134 kJ/mol
reaction energy: -42 kJ/mol